Calculated reactions and barriers (gas phase, electronic energies; reactants and products apart; closed-shell steps only)

C/[CH:1]=[N:2]/S.CC1(P)C[NH:3]1>>C[C@]1(P)C[N:3]1[C@H:1](C)[NH:2]S
broken N3–H4; formed C1–N3, N2–H4
ΔE -14.3 ± 0.6 kcal/mol; barrier 39.4 ± 0.6 kcal/mol


CC(CP)(N[C:1](C)=[NH:2])O[NH2:3]>>C[C@]1(CP)N[C@:1](C)([NH2:2])[NH:3]O1
broken N3–H4; formed C1–N3, N2–H4
ΔE -6.2 ± 0.7 kcal/mol; barrier 49.4 ± 0.8 kcal/mol


C[CH:3](C(Cl)=[C:4](C)C)[CH2:2][CH3:1]>>C/[CH:3]=C(\Cl)[CH:4](C)C.[CH2:1]=[CH2:2]
broken C1–H5, C2–C3; formed C4–H5
ΔE 26.6 ± 0.6 kcal/mol; barrier 60.0 ± 0.6 kcal/mol

CC[CH:1](C)[C:2](=C(C)C)[Cl:3]>>CC[C:1](C)=[C:2]=C(C)C.[ClH:3]
broken C1–H4, C2–Cl3; formed Cl3–H4
ΔE 28.1 ± 0.6 kcal/mol; barrier 63.4 ± 0.6 kcal/mol

C[CH:3](C(Cl)=[C:4](C)C)[CH2:2][CH3:1]>>C/[CH:3]=C(/Cl)[CH:4](C)C.[CH2:1]=[CH2:2]
broken C1–H5, C2–C3; formed C4–H5
ΔE 28.3 ± 0.6 kcal/mol; barrier 65.2 ± 0.6 kcal/mol

CC(=C(Cl)[CH:2](C)[CH2:1]C)[CH3:3]>>CC(/C(Cl)=[CH:2]/C)=[CH2:3].C[CH3:1]
broken C1–C2, C3–H4; formed C1–H4
ΔE 21.1 ± 0.6 kcal/mol; barrier 78.8 ± 2.1 kcal/mol


CCC(C[OH:3])/[CH:1]=C(/C)[NH:2]PBr>>CCC(C[OH:3])[CH2:1]/C(C)=[N:2]/PBr
broken N2–H4, O3–H5; formed C1–H5, O3–H4
ΔE 3.7 ± 0.8 kcal/mol; barrier 44.5 ± 0.8 kcal/mol

CC[CH:1](/C=C(/C)NPBr)[CH2:2][OH:3]>>CC[C:1](/C=C(/C)NPBr)=[CH2:2].[OH2:3]
broken C1–H4, C2–O3; formed O3–H4
ΔE 12.6 ± 0.8 kcal/mol; barrier 71.4 ± 0.8 kcal/mol

C/C(=C/[CH:2](CO)[CH2:1]C)[NH:3]PBr>>CC(/C=[CH:2]/CO)=[N:3]\PBr.C[CH3:1]
broken C1–C2, N3–H4; formed C1–H4
ΔE 28.7 ± 0.8 kcal/mol; barrier 74.8 ± 0.8 kcal/mol

CC[CH:1](/C=C(/C)NPBr)[CH2:2][OH:3]>>CC[CH2:1]/C=C(/C)NPBr.[CH2:2]=[O:3]
broken C1–C2, O3–H4; formed C1–H4
ΔE 22.4 ± 0.8 kcal/mol; barrier 96.6 ± 0.8 kcal/mol